[1,2] shift of a group, calculated (electronic energies, gas phase; closed-shell steps only; machine-learned potential)

(barrier, reaction energy; eV)
CN(C)[SiH2]C=O → C[N+](C)([SiH2-])C=O: 1.67 ± 0.02, +1.13 ± 0.02
CNCC(F)N(O)PO → CNCC(F)N=[PH](O)O: 2.05 ± 0.03, -2.69 ± 0.03
OC/N=N\C[SiH3] → [CH2-]/[N+]([SiH3])=N\CO: 1.08 ± 0.02, -0.09 ± 0.02
CN(C)[C@H]1CC[C@@H]([N+](=O)[O-])C1 → CN(C)[C@H]1CC[C@@H](ON=O)C1: 2.66 ± 0.03, +0.14 ± 0.03
F/C(Cl)=C(\S)Cl → F/C(Cl)=[C-]/[SH+]Cl: 3.19 ± 0.02, +1.96 ± 0.02
C=C[C@H]1CC[C@@H]([N+](=O)[O-])C1 → C=C[C@H]1CC[C@@H](ON=O)C1: 2.73 ± 0.03, +0.13 ± 0.03
C#CC[C@H]1CC[C@@H]([N+](=O)[O-])C1 → C#CC[C@H]1CC[C@@H](ON=O)C1: 2.70 ± 0.03, +0.13 ± 0.03
C=C[C@H]1CC[C@H]([N+](=O)[O-])C1 → C=C[C@H]1CC[C@H](ON=O)C1: 2.66 ± 0.03, +0.13 ± 0.03
BC1(C)C=CNC1 → CC1=CC=[NH+]C[BH2-]1: 0.83 ± 0.02, -0.30 ± 0.02
O=[N+]([O-])[C@H]1CC[C@@H](c2cccs2)C1 → O=NO[C@H]1CC[C@@H](c2cccs2)C1: 2.80 ± 0.04, +0.14 ± 0.04
OC(F)OSN1COC1 → OC(F)OS1=NCOC1: 2.09 ± 0.09, -0.14 ± 0.03
C=C(Cl)OC → CO[C]CCl: 2.98 ± 0.02, +2.24 ± 0.02